Computed activation energies (gas phase, electronic energies; relative to separate molecules; closed-shell steps only)

COC(=O)C(=N)F
1. COC(=O)F.[C-]#[NH+]; barrier 2.55 ± 0.02 eV
2. COC(=O)C#N.F; barrier 2.61 ± 0.02 eV
3. COC(=O)N[C]F; barrier 3.12 ± 0.02 eV
4. COC(=N)F.[C-]#[O+]; barrier 3.29 ± 0.02 eV
5. C=O.NC(F)=C=O; barrier 3.56 ± 0.02 eV
6. C=O.N=C(F)C=O; barrier 3.57 ± 0.02 eV
7. F.N=C1COC1=O; barrier 3.65 ± 0.02 eV
8. CC(=N)F.O=C=O; barrier 4.21 ± 0.02 eV
9. COC(=N)C(=O)F; barrier 4.46 ± 0.02 eV

* * *

OC1=C=NC(C[SiH3])CCO1
1. O=C(O)C1=NC(C[SiH3])CC1; barrier 1.70 ± 0.09 eV
2. O=C=C=NC(C[SiH3])CCO; barrier 1.88 ± 0.03 eV

* * *

C/C=C(C)/C(S)=C\Cl
1. CC1=C(S)[C@H](Cl)[C@@H]1C; barrier 1.76 ± 0.02 eV
2. C/C=C(\C)C(=S)CCl; barrier 2.24 ± 0.02 eV
3. C/C=C(C)/C(Cl)=C\S; barrier 2.99 ± 0.03 eV
4. C=CC(C)=C=CCl.S; barrier 3.50 ± 0.03 eV

* * *

C/C=C(\Cl)N(CC)OCC
1. C=C.CCO/N=C(/Cl)CC; barrier 2.26 ± 0.03 eV
2. C/C=N\C(Cl)=C\C.CCO; barrier 2.67 ± 0.03 eV

* * *

C=C(CC)C(/C=C/C)=C/C
1. C=C/C(=C\CC)C(=C)CC; barrier 1.78 ± 0.02 eV

* * *

COC(CC#N)C(C)=O
1. C/C(O)=C\CC#N.C=O; barrier 2.64 ± 0.03 eV
2. CO/C(CC#N)=C(\C)O; barrier 3.00 ± 0.03 eV
3. C=C(O)C(CC#N)OC; barrier 3.10 ± 0.03 eV
4. C=C1OC(=N)CC1OC; barrier 3.46 ± 0.03 eV
5. CO[C@H]1C=C=N[C@@]1(C)O; barrier 3.54 ± 0.03 eV
6. C.CC(=O)C(=O)CC#N; barrier 4.11 ± 0.09 eV
7. COC(C=C=N)C(C)=O; barrier 4.15 ± 0.03 eV
8. CC(=O)C1CC(=N)CO1; barrier 4.30 ± 0.03 eV

* * *

C=C(Cl)C1(O)OC(=O)CCP1
1. C=C(Cl)C(=O)PCCC(=O)O; barrier 1.17 ± 0.03 eV
2. C=C(Cl)/C(O)=P/CCC(=O)O; barrier 2.11 ± 0.03 eV
3. C=C(Cl)C1=PCCC(=O)O1.O; barrier 2.40 ± 0.03 eV
4. C=C(Cl)C(=O)OC(=O)CCP; barrier 3.04 ± 0.03 eV

* * *

CCNC=O.NC(N)(Br)N=S
1. CC/[NH+]=C\OSN=C(N)N.[Br-]; barrier -0.14 ± 0.03 eV